Lowest calculated barriers found (gas phase, electronic energies; reactants and products apart; closed-shell steps only)

Start: C/N=C(/O)C12[CH-][S+]1O2.O=C(O)c1conn1

| product | reaction energy (kJ/mol) | barrier (kJ/mol) | kind |
|---|---|---|---|
| C/N=C(/O)[C@@]12OS[C@@H]1[C@@H]1ON2N=C1C(=O)O | 60 ± 5 | 139 ± 5 |  |
| C/N=C(/O)[C@@]12OS[C@@H]1N1N=C(C(=O)O)[C@H]2O1 | 71 ± 5 | 145 ± 5 |  |

Start: NCCCCSN

| product | reaction energy (kJ/mol) | barrier (kJ/mol) | kind |
|---|---|---|---|
| N.NCCCC=S | 36 ± 2 | 247 ± 2 | loss of ammonia |
| C=CCCSN.N | 58 ± 2 | 305 ± 2 | loss of ammonia |
| C=CCCN.NS | 104 ± 2 | 340 ± 2 |  |
| C=N.CCCSN | 87 ± 2 | 447 ± 2 |  |

Start: C/N=C1/CCCC1=S

| product | reaction energy (kJ/mol) | barrier (kJ/mol) | kind |
|---|---|---|---|
| C=NC1=C(S)CCC1 | -13 ± 2 | 107 ± 2 | [1,5] hydrogen shift |
| C=N[C@@]12CCC[C@@H]1S2 | -15 ± 2 | 224 ± 2 |  |
| C=[NH+]C1=C([S-])CCC1 | 14 ± 2 | 245 ± 2 | [1,2] hydrogen shift |